Isomers by computed energy, eV (gas phase, no zero-point energy; best shapes found; machine-learned potential, ±0.03 eV)

N#CC(=O)/C(O)=C(/O)C=O  0.00
N#CC(=O)C(=O)/C(O)=C\O  0.28
N#CC(=O)C(=O)C(O)C=O  0.41
N=C1C(=O)[C@]2(O)O[C@H]1C2=O  1.15
N#CC(=O)C1(O)OC=C1O  1.45
O=C=C=NC1OC(O)=C1O  3.34

---

CC1(N)C=COCC1=N  0.00
CO/C=C\C(C)(N)C#N  0.35
C[C@]12N[C@H]1COCC2=N  0.62
C=COCC(=N)C(C)=N  0.72
CC1([NH3+])[C-]=COCC1=N  2.64

---

C=C(Br)B(O)O  0.00
OB(O)/C=C\Br  0.06
OB1OC1CBr  1.54

---

CC(C)(C)N(S)C=O  0.00
CC(C)(CC=O)NS  0.46
CC1(C)CC(O)N1S  0.70